Calculated reaction energies (electronic energies, gas phase; reactants and products apart)

Reactions of ClC1(Cl)N2CN21.N#C[N+]1=C=CN=C1[O-]
- N#Cn1c(C[N+]2=NC2(Cl)Cl)cnc1[O-]: reaction energy -49.4 ± 2.2 kcal/mol

Reactions of CC1(O)CN1C(=N)Br
- CC(=O)CNC(=N)Br: reaction energy -25.4 ± 0.6 kcal/mol
- C=C(O)C/N=C(\N)Br: reaction energy -10.4 ± 0.6 kcal/mol
- CC1(O)CN=C(Br)N1: reaction energy -25.0 ± 0.6 kcal/mol
- CC(=O)N(C)C(=N)Br: reaction energy -26.9 ± 0.6 kcal/mol
- CC1(O)CNC(Br)=N1: reaction energy -25.0 ± 0.6 kcal/mol

Reactions of CC[C@@H]1B[C@@H]1Cl
- BC(Cl)/C=C/C: reaction energy -14.8 ± 0.4 kcal/mol
- BC(Cl)/C=C\C: reaction energy -12.0 ± 0.4 kcal/mol
- CC/C=C/BCl: reaction energy -56.8 ± 0.4 kcal/mol
- B/C(=C/Cl)CC: reaction energy -19.6 ± 0.4 kcal/mol
- B/C(Cl)=C/CC: reaction energy -20.1 ± 0.4 kcal/mol

Reactions of COC(=N)C(C)(N)NC=N
- CO[C@@]1(N)NC=N[C@]1(C)N: reaction energy -0.9 ± 0.7 kcal/mol
- COC(=N)C(C)(N)/N=C/N: reaction energy +0.4 ± 0.7 kcal/mol
- CC(N)(C#N)NC=N.CO: reaction energy +18.0 ± 0.7 kcal/mol
- CC(=N)NC=N.COC=N: reaction energy +17.4 ± 0.7 kcal/mol
- C=O.CC(N)([C]N)NC=N: reaction energy +59.4 ± 0.7 kcal/mol
- CC(N)NC=N.COC#N: reaction energy +31.3 ± 0.7 kcal/mol